Easiest reactions found, calculated (electronic energies, gas phase; reactants and products apart; machine-learned potential)

**C#CNCN=S.C=N/C=C\BC**
- CB/C=C\NCC=C=NCN=S: barrier 80 ± 9 kJ/mol, ΔE -169 ± 9 kJ/mol

**CO/C(O)=C(/N)C(O)[SiH3]**
- CO.NC(=C=O)C(O)[SiH3]: barrier 204 ± 3 kJ/mol, ΔE +101 ± 3 kJ/mol
- COC(=O)[C@@H](N)[C@H](O)[SiH3]: barrier 257 ± 3 kJ/mol, ΔE -102 ± 3 kJ/mol

**C/N=C/C=C=C(C)CC(=N)O**
- C/N=C/C=C=C(C)CC(N)=O: barrier 150 ± 3 kJ/mol, ΔE -45 ± 3 kJ/mol
- C=C(C)/C=C/C=N/C.N=C=O: barrier 171 ± 3 kJ/mol, ΔE -41 ± 3 kJ/mol
- C/N=C/CC1=C(C)CC(=N)O1: barrier 259 ± 3 kJ/mol, ΔE -79 ± 3 kJ/mol
- C/N=C/C=C=C(C)CC#N.O: barrier 276 ± 3 kJ/mol, ΔE +43 ± 3 kJ/mol